Computed barriers and reaction energies (gas phase, electronic energies; closed-shell steps only; machine-learned potential, ±0.5 kcal/mol)

C1=[CH:1]COO[CH:2]1[CH2:3]C=[CH2:4]>>C1=[CH:2]OOC[CH:1]1[CH2:4]C=[CH2:3]
broken C2–C3; formed C1–C4
barrier 41 kcal/mol   reaction energy 0 kcal/mol